Computed reactions, easiest found (gas phase, electronic energies; reactants and products apart; closed-shell steps only)

C/C(N)=C/C=N.C=NC(F)Br
→ CC(N)(CC=N)C/N=C(\F)Br: Ea = 1.95 ± 0.03 eV   ΔE = -0.62 ± 0.03 eV  (addition)
→ C[C@]1(N)C=CNN([C@@H](F)Br)C1: Ea = 1.97 ± 0.03 eV   ΔE = -0.03 ± 0.03 eV  ([4+2] cycloaddition)

* * *

C[BH2-]/[N+](C)=C/C#N
→ C=[N+]([BH2-]C)C=C=N: Ea = 2.89 ± 0.02 eV   ΔE = 1.05 ± 0.02 eV  ([1,5] hydrogen shift)
→ C=[N+]([BH2-]C)C1C=N1: Ea = 3.20 ± 0.09 eV   ΔE = 1.65 ± 0.02 eV

* * *

CC1CB(C=C=O)C1(C)C
→ C=C(C)C(C)CBC=C=O: Ea = 1.55 ± 0.03 eV   ΔE = 0.11 ± 0.03 eV
→ CC(C)=C(C)CBC=C=O: Ea = 2.02 ± 0.03 eV   ΔE = 0.02 ± 0.03 eV
→ CC1CB(C#CO)C1(C)C: Ea = 4.01 ± 0.03 eV   ΔE = 1.55 ± 0.03 eV

* * *

C#CC(CCC)(NC)C(=C)C
→ C#CC(CCC)=C(C)C.C=N: Ea = 2.67 ± 0.09 eV   ΔE = 0.43 ± 0.03 eV
→ C#CC1(CCC)N(C)C1(C)C: Ea = 3.21 ± 0.03 eV   ΔE = 0.18 ± 0.03 eV
→ C=C(C)/C(NC)=C1\CC1CC: Ea = 4.22 ± 0.04 eV   ΔE = -0.30 ± 0.03 eV